Loss of formic acid, calculated (gas phase, no zero-point energy; products apart; closed-shell steps only; machine-learned potential)

barrier, reaction energy in kJ/mol
O=C(CO)OC(O)O>>O=C(O)CO.O=CO  57 ± 1  -1 ± 1
CCOCC#CN(C)OC=O>>C=NC#CCOCC.O=CO  165 ± 3  -103 ± 3
C=NC(C)(OCO)C(=C)CC>>C=N/C(C)=C(/C)CC.O=CO  175 ± 3  -38 ± 3
CS[C@@]1(C)C[C@]1(F)OC=O>>CSC1(C)C=C1F.O=CO  270 ± 3  184 ± 3
COC(C)(Cl)C(O)O>>COC(C)Cl.O=CO  350 ± 2  7 ± 2